ClCCC1CO1 with 6 partners: lowest calculated barriers found (gas phase, electronic energies; reactants and products apart; closed-shell steps only)

- methylenetrimethylphosphorane → CP1(C)(C)CCC(CCCl)O1 (barrier 42.1 ± 0.9 kcal/mol, reaction energy -59.5 ± 0.8 kcal/mol)
- methylborane → CBCl.CCC1CO1 (barrier 45.9 ± 0.6 kcal/mol, reaction energy -39.3 ± 0.6 kcal/mol)
- hydrogen sulfide → OC(CS)CCCl (barrier 49.2 ± 0.5 kcal/mol, reaction energy -34.4 ± 0.5 kcal/mol)
- cyclopentadiene → ClC[C@@H]([C@H]1C=CCC1)[C@@H]1CO1 (barrier 53.0 ± 2.2 kcal/mol, reaction energy -19.9 ± 0.8 kcal/mol)
- hydrogen cyanide → N#CC(CO)CCCl (barrier 54.1 ± 0.6 kcal/mol, reaction energy -41.0 ± 0.6 kcal/mol)
- formic acid → O=COCC(O)CCCl (barrier 59.5 ± 0.6 kcal/mol, reaction energy -28.0 ± 0.6 kcal/mol)